Calculated reactions (electronic energies, gas phase; products apart; closed-shell steps only; ±0.6 kcal/mol)

OCCC[S:1][NH:2][OH:3] → OCCC[SH:1].[NH:2]=[O:3] (fragmentation): broken S1–N2, O3–H4; formed S1–H4; energy change 25 kcal/mol   barrier 58 kcal/mol

ONSC[CH2:3][CH2:2][OH:1] → ONSC[CH:3]=[CH2:2].[OH2:1] (loss of water): broken O1–C2, C3–H4; formed O1–H4; energy change 13 kcal/mol   barrier 73 kcal/mol

c1cc(S([CH3:1])=[O:2])ncn1 → c1cc([S+]([CH2-:1])[OH:2])ncn1 ([1,3] hydrogen shift): broken C1–H3; formed O2–H3; energy change 30 kcal/mol   barrier 52 kcal/mol

O=[S:3]([c:2]1ccnc[n:1]1)[CH3:4] → O=[S:3]=[CH2:4].c1c[c-:2][nH+:1]cn1 (fragmentation): broken C2–S3, C4–H5; formed N1–H5; energy change 59 kcal/mol   barrier 56 kcal/mol

c1c[c:2]([S:3]([CH3:4])=[O:5])[n:1]cn1 → [S:3]=[CH2:4].c1c[c:2](=[O:5])[nH:1]cn1 (fragmentation): broken C2–S3, S3–O5, C4–H6; formed N1–H6, C2–O5; energy change -1 kcal/mol   barrier 61 kcal/mol

c1nc(S([CH3:3])=[O:4])[cH:1][cH:2]n1 → C1=N[CH2:2][CH:1]2C(=N1)[S+]([CH2-:3])[O:4]2 (rearrangement): broken C3–H5; formed C1–O4, C2–H5; energy change 60 kcal/mol   barrier 116 kcal/mol